Computed reactions and their energies (electronic energies, gas phase; products apart; machine-learned potential)

product, reaction energy (kcal/mol)

Start: O=N/C=N\C(O)(S)CO
N=CN=O.OCC(O)=S	7.4 ± 2.1
O.O=N/C=N\C(=S)CO	7.8 ± 2.1
OC/C(O)=N\C=N/OS	-11.7 ± 2.1
N=CN=O.O=C(S)CO	3.4 ± 2.1
O=N/C=N\C(=O)CO.S	4.3 ± 2.1
C=NC(O)(CO)SN=O	-5.3 ± 2.1

Start: C/C=C/C1(C)CP1
CC1=CC(C)PC1	-19.6 ± 0.5
CC[C@@H]1P2C[C@]12C	-0.7 ± 0.5
C=C/C=C(\C)CP	1.6 ± 0.5
C=C/C=C(\C)PC	-1.6 ± 0.5

Start: O=C=C=C(F)[C@@H]1C[C@@H]2S[C@@H]2S1
O=C=C1SC(C=S)CC=C1F	-7.1 ± 0.8
O=C=C=C(F)C1CC(S)=CS1	-0.8 ± 0.8
O=C1S[C@@H]2S[C@H]3C[C@@H]2C1=C3F	-31.8 ± 0.8
O=C=C=C(F)C1CC=C(S)S1	0.2 ± 0.8
O=C=C=C(F)[C@@H]1C=C[C@H](S)S1	3.0 ± 0.8